Lowest calculated barriers found (gas phase, no zero-point energy; products apart; closed-shell steps only; machine-learned potential)

reaction, barrier, reaction energy (kJ/mol)
[BH3-][O+]=C1C=CC(=O)C=C1 -> BOC1C=CC(=O)C=C1 | 66 ± 3 | -140 ± 3
F[C@H]1C=CO[C@@H]1CBr -> BrCc1ccco1.F | 197 ± 2 | -17 ± 2
F[C@H]1C=CO[C@@H]1CBr -> O=C[C@@H]1[C@H](F)[C@H]1CBr | 244 ± 2 | +55 ± 2
F[C@H]1C=CO[C@@H]1CBr -> O/C=C\C(F)/C=C/Br | 286 ± 2 | +56 ± 2
F[C@H]1C=CO[C@@H]1CBr -> O=C/C=C(/F)CCBr | 290 ± 2 | +1 ± 2
F[C@H]1C=CO[C@@H]1CBr -> O=C[C@H]1[C@H](F)[C@H]1CBr | 292 ± 9 | +47 ± 2
F[C@H]1C=CO[C@@H]1CBr -> O=CC/C(F)=C\CBr | 296 ± 2 | +19 ± 2
F[C@H]1C=CO[C@@H]1CBr -> O=CCC(F)/C=C/Br | 315 ± 2 | +30 ± 2
NC1=CSSC=CC1N -> N/C(C=S)=C(N)/C=C\S | 180 ± 3 | +15 ± 3
NC1=CSSC=CC1N -> N[C@H]1[C@H](C=S)[C@@]1(N)C=S | 184 ± 9 | +107 ± 3
NC1=CSSC=CC1N -> NC(=C/S)/C(N)=C\C=S | 187 ± 3 | +43 ± 3
NC1=CSSC=CC1N -> NC(=C=S)C(N)CC=S | 245 ± 3 | +115 ± 3
NC1=CSSC=CC1N -> N=C1CSSC=CC1N | 263 ± 3 | -1 ± 3
NC1=CSSC=CC1N -> N[C@]12CSSC=C[C@H]1N2 | 287 ± 3 | +59 ± 3
NC1=CSSC=CC1N -> NC1=CSSC[C@H]2N[C@@H]12 | 358 ± 3 | +38 ± 3
C=NOC(CCO)NC -> C/N=C\CCO.CN=O | 182 ± 3 | +131 ± 3
C=NOC(CCO)NC -> C/N=C\CCO.C=NO | 198 ± 3 | +77 ± 3
C=NOC(CCO)NC -> C/N=C/CCO.CN=O | 203 ± 3 | +103 ± 3
C=NOC(CCO)NC -> CN1CNOC1CCO | 259 ± 3 | -8 ± 3
C=NOC(CCO)NC -> C#N.CNC(O)CCO | 267 ± 3 | -112 ± 3